Calculated reactions, lowest barriers found (gas phase, electronic energies; reactants and products apart; closed-shell steps only; ±0.6 kcal/mol)

reaction, barrier, reaction energy (kcal/mol)
C#N.N/C=C\O>>N=CC(N)C=O  26  -14
C#N.N/C=C\O>>N=CC(O)C=N  30  -10
C#N.N/C=C\O>>C=NC(N)C=O  37  -9
C#N.N/C=C\O>>C=NC(O)C=N  41  -8
C#N.N/C=C\O>>N=CO/C=C\N  54  -11
C=P.O/C=C\C(F)F>>CPC(C=O)C(F)F  12  -36
C=P.O/C=C\C(F)F>>O=CC(CP)C(F)F  19  -30
C=P.O/C=C\C(F)F>>OC(C=C(F)F)CP  29  -16
C=P.O/C=C\C(F)F>>CPO/C=C\C(F)F  31  -33
C=P.O/C=C\C(F)F>>CPC(O)C=C(F)F  33  -18
C=CC(=C)OC.O/C=C\c1ccncc1>>C=C[C@@](C)(OC)[C@H](C=O)c1ccncc1  19  -20
C[C@@H]1C[C@@](C)(O)C=N1>>CC1=CN=C(C)C1.O  67  7
C[C@@H]1C[C@@](C)(O)C=N1>>C=C1C=NC(C)C1.O  67  12
C[C@@H]1C[C@@](C)(O)C=N1>>C[C@@H]1C[C@@]2(C)O[C@H]2N1  69  11
C[C@@H]1C[C@@](C)(O)C=N1>>C=CCC(C)(O)C=N  72  14
O/C=C\Oc1ccccc1>>C1=CCC2(C=C1)OC=CO2  51  24
O/C=C\Oc1ccccc1>>O=C[C@@H]1O[C@@]12C=CC=CC2  54  29
O/C=C\Oc1ccccc1>>O=CC=O.c1ccccc1  69  7
CCO/C=C(\[SiH3])CO>>C=C.O=CC([SiH3])CO  51  9
CCO/C=C(\[SiH3])CO>>C=C([SiH3])C(O)OCC  59  -5
CCO/C=C(\[SiH3])CO>>CCOCC1([SiH3])CO1  75  16